Computed reactions and their energies (gas phase, no zero-point energy; products apart; ±0.5 kcal/mol)

OC1=C[O:1][CH2:2][NH:3][CH2:4]1 → OC(C=[O:1])=[CH2:4].[CH2:2]=[NH:3] (retro-[4+2] cycloaddition): broken O1-C2, N3-C4; energy change 14.6 kcal/mol

OC1=C[O:1][CH2:2][NH:3]C1 → O/C(=C/[OH:1])C[N:3]=[CH2:2] (rearrangement): broken O1-C2, N3-H4; formed O1-H4; energy change 10.1 kcal/mol

O[C:1]1=C[O:2][CH2:3][NH:4]C1 → O[CH:1](C=[O:2])C[N:4]=[CH2:3] (rearrangement): broken O2-C3, N4-H5; formed C1-H5; energy change 1.5 kcal/mol

C1=[C:2]([OH:1])[CH2:3]NCO1 → C1=[C:2]=[CH:3]NCO1.[OH2:1] (loss of water): broken O1-C2, C3-H4; formed O1-H4; energy change 53.5 kcal/mol

C1=[C:2]([OH:1])[CH2:3]NCO1 → C(OCN[CH3:3])=[C:2]=[O:1] (rearrangement): broken O1-H4, C2-C3; formed C3-H4; energy change 23.6 kcal/mol